Calculated reaction path (gas phase, electronic energies; ±0.02 eV)

CC(C)[C@H]1[C@H]2[C@@H]1[C@H]2[C@@H]1CO1 → CC(C)[C@H]1[C@@H]2[C@H](CC=O)[C@H]12

Start (Å)
C 0.39 -0.45 -1.05
C -0.05 0.81 -1.72
C -0.90 0.22 -0.64
C 0.15 -0.08 0.38
C 0.68 2.11 -1.59
C 2.04 2.26 -2.09
O 1.79 2.19 -0.69
C -0.10 -1.15 1.43
C -0.78 -0.51 2.64
C -0.91 -2.34 0.93
H 0.47 -1.43 -1.50
H -0.46 0.68 -2.72
H -1.89 -0.19 -0.75
H 0.72 0.75 0.76
H 0.05 3.00 -1.57
H 2.54 1.39 -2.50
H 2.38 3.22 -2.45
H 0.88 -1.51 1.75
H -1.77 -0.14 2.36
H -0.20 0.33 3.01
H -0.91 -1.23 3.44
H -1.00 -3.09 1.73
H -0.44 -2.83 0.08
H -1.92 -2.05 0.65

Saddle point (Å), 2.64 eV above the start
C 0.46 -0.47 -1.00
C 0.02 0.77 -1.66
C -0.85 0.21 -0.61
C 0.19 -0.09 0.42
C 0.77 2.19 -1.52
C 1.78 2.25 -2.59
O 1.28 2.34 -0.30
C -0.04 -1.13 1.49
C -0.71 -0.47 2.69
C -0.85 -2.34 1.02
H 0.60 -1.44 -1.44
H -0.33 0.69 -2.68
H -1.85 -0.17 -0.71
H 0.75 0.79 0.75
H -0.07 2.88 -1.74
H 1.79 1.53 -3.40
H 2.69 2.79 -2.38
H 0.94 -1.49 1.81
H -1.71 -0.11 2.43
H -0.13 0.38 3.05
H -0.82 -1.18 3.52
H -0.93 -3.07 1.83
H -0.39 -2.83 0.17
H -1.86 -2.04 0.74

Product (Å), -0.96 eV from the start
C 0.48 -0.55 -1.25
C 0.09 0.79 -1.77
C -0.66 0.20 -0.62
C 0.48 -0.26 0.22
C 0.15 3.23 -1.30
C 0.97 2.02 -1.62
O 0.37 3.98 -0.38
C 0.28 -1.36 1.24
C -0.28 -0.76 2.52
C -0.59 -2.51 0.76
H 0.42 -1.50 -1.76
H -0.45 0.76 -2.71
H -1.69 -0.11 -0.59
H 1.17 0.50 0.57
H -0.72 3.41 -1.96
H 1.49 2.20 -2.57
H 1.73 1.90 -0.85
H 1.27 -1.77 1.46
H -1.28 -0.36 2.34
H 0.35 0.05 2.89
H -0.36 -1.51 3.31
H -0.66 -3.28 1.53
H -0.20 -2.98 -0.14
H -1.61 -2.17 0.55

Bond lengths, start to saddle to product (Å; atoms in order): C2–C5 1.50, 1.60, 2.49; C6–O7 1.43, 2.34, 2.40; C2–C6 2.58, 2.48, 1.52


C=C(SBC)SCN → C=N.CBSC(C)=S

Start (Å)
C 1.49 -1.79 -0.71
C 0.52 -0.93 -0.36
S 0.59 -0.17 1.25
B -1.07 -0.23 1.87
C -1.35 0.34 3.30
S -0.77 -0.46 -1.48
C 0.23 0.59 -2.62
N 0.84 1.76 -2.06
H 2.28 -2.03 -0.02
H 1.48 -2.24 -1.69
H -1.92 -0.71 1.19
H -2.16 1.07 3.26
H -1.73 -0.47 3.93
H -0.49 0.79 3.79
H 0.99 -0.05 -3.06
H -0.48 0.87 -3.39
H 0.15 2.34 -1.60
H 1.53 1.51 -1.37

Saddle point (Å), 1.49 eV above the start
C 1.79 -1.03 -0.67
C 0.45 -0.83 -0.29
S 0.28 -0.14 1.35
B -1.43 -0.30 1.82
C -1.87 0.26 3.21
S -0.79 -0.88 -1.40
C 0.45 0.85 -2.78
N 1.57 1.12 -2.15
H 2.55 -1.02 0.10
H 1.95 -1.72 -1.49
H -2.18 -0.85 1.08
H -2.67 0.99 3.05
H -2.32 -0.54 3.80
H -1.08 0.72 3.79
H 0.48 0.13 -3.59
H -0.42 1.49 -2.69
H 1.43 1.85 -1.45
H 1.93 0.09 -1.44

Product (Å), 0.51 eV from the start
C 1.74 -1.47 -0.85
C 0.32 -1.18 -0.48
S 0.25 -0.26 1.05
B -1.40 -0.44 1.71
C -1.74 0.31 3.03
S -0.96 -1.58 -1.39
C 0.53 1.60 -2.55
N 1.44 1.81 -1.69
H 2.26 -1.95 -0.02
H 1.78 -2.09 -1.74
H -2.17 -1.13 1.13
H -2.55 1.02 2.84
H -2.14 -0.39 3.77
H -0.92 0.86 3.48
H 0.64 0.76 -3.23
H -0.37 2.20 -2.65
H 1.20 2.62 -1.11
H 2.24 -0.52 -1.05

Bond lengths, start to saddle to product (Å; atoms in order): S6–C7 1.84, 2.54, 3.69; N8–H18 1.01, 1.30, 2.54; C1–H18 3.36, 1.37, 1.09